Loss of hydrogen, calculated barrier and reaction energy (electronic energies, gas phase; products apart, ions in contact; closed-shell steps only; machine-learned potential)

barrier, reaction energy in kcal/mol
CBC(C)CCC>>CB1CCCC1C.[H][H]  33.1 ± 0.5  +10.6 ± 0.5
C=[N+](C)C[SiH3]>>C=[N+](C)C=[SiH2].[H][H]  78.9 ± 0.4  +50.5 ± 0.3
C[BH2-][O+]1CC1COC>>CBOC/C=C/OC.[H][H]  49.5 ± 0.6  -31.1 ± 0.6
C=[N+](C)CCO>>C=[N+](C)CC=O.[H][H]  101.6 ± 0.5  +33.1 ± 0.4
[BH3-][N+]#C>>B[N+]#[C-].[H][H]  51.0 ± 0.3  +13.8 ± 0.3
C=[N+](C)CN>>[CH]N(C)C=[NH2+].[H][H]  100.6 ± 0.4  +74.9 ± 0.3